Easiest reactions found, calculated (gas phase, no zero-point energy; products apart; closed-shell steps only)

{"reactant": "CSCC(C)CSCCl", "reactions_kcal_mol": [{"product": "C=C(C)CSC.SCCl", "barrier": 76, "reaction_energy": 22, "error": 2}, {"product": "C=S.CC(C)CSCCl", "barrier": 81, "reaction_energy": 26, "error": 2}, {"product": "C=S.CSCC(C)CCl", "barrier": 83, "reaction_energy": 25, "error": 1}]}